Isomers by computed energy, kJ/mol (gas phase, no zero-point energy; best shapes found; machine-learned potential)

isomer,energy
N=C(Cl)C=O,0
O=C/C=N\Cl,118 ± 1
OC1N=C1Cl,131 ± 2
N=C=COCl,282 ± 2

isomer,energy
CS(=O)(=O)CNC(=O)CC#N,0
CS(=O)(=O)C/N=C(/O)CC#N,58 ± 3
CS(=O)(=O)CN1C(=N)CC1=O,60 ± 3
CS(=O)(=O)CN/C(O)=C/C#N,75 ± 3
CS(=O)(O)=CNC(=O)CC#N,177 ± 3
C=S(=O)(O)CNC(=O)CC#N,196 ± 3
C=S1(=O)CNC(O)(CC#N)O1,236 ± 3

isomer,energy
O=C1NC(=O)C(Oc2ccccc2)N1,0
NC(=O)C(N=C=O)Oc1ccccc1,68 ± 4
NC(=O)NC(=C=O)Oc1ccccc1,175 ± 4
O=C1N=C2O[C@@H]3C=CC=C[C@H]3O[C@@H]2N1,204 ± 4

isomer,energy
CC(=O)NCC(F)(F)F,0
C/C(O)=N\CC(F)(F)F,53 ± 3
C=C(O)NCC(F)(F)F,107 ± 3